[1,3] hydrogen shift, calculated reaction energy (gas phase, electronic energies; closed-shell steps only; machine-learned potential, ±2 kJ/mol)

reaction energy in kJ/mol
C/C(=C/N)C(=O)S | CC(C=N)C(=O)S | 41
CN(C)C(=O)C1COC1=O | CN(C)C(=O)C1=C(O)OC1 | 96
C=CC(=S)CO[SiH2]CC | C=C/C(S)=C\O[SiH2]CC | -7
C/C(Br)=C(\N)F | CC(Br)C(=N)F | -47
NCC(O)COCCl | [NH3+]C[C-](O)COCCl | 308
O=C(F)CC(F)[SiH3] | O/C(F)=C/C(F)[SiH3] | 93
NN1BC(CCl)=CC1 | [NH3+]n1[bH-]c(CCl)cc1 | 212
C#CNC/C(CC=O)=N\C | C#CNCC(/C=C\O)=N\C | -8
CCC1=C(N)C(=O)NC1 | CCC1=C(N)C(O)=NC1 | 56
CC1C(=N)OCC1=O | CC1C(=N)OC=C1O | 53